Isomers by computed energy, kcal/mol (gas phase, no zero-point energy; best shapes found; ±0.6 kcal/mol)

NS/C(=C/C=O)CP < NS[C@@]12COC[C@@H]1P2 < NSC1(P)C=COC1
0.0, 2.3, 3.4

BOC(/C=C\C)=C/C < BC(C)C(=O)/C=C/C < C=CBC/C(O)=C\C < B[C@@H](C)[C@@H]1C(=O)[C@H]1C < C[C@@H]1[C@@H]2OB[C@@H](C)[C@@H]12
0.0, 18.6, 21.2, 46.9, 49.9